Calculated reactions, lowest barriers found (gas phase, no zero-point energy; products apart)

{"reactant": "O=c1c#c/c(=N\\S)s[nH]1", "reactions_ev": [{"product": "N=C([O-])C#CC(=S)N=[SH+]", "barrier": 2.11, "reaction_energy": 1.34, "error": 0.09, "type": "ring opening"}]}

{"reactant": "C=CNC1C=C1N", "reactions_ev": [{"product": "N=CCC1C=C1N", "barrier": 1.59, "reaction_energy": -0.19, "error": 0.02, "type": "[3,3] sigmatropic shift"}, {"product": "N=CCC1(N)C=C1", "barrier": 1.81, "reaction_energy": -0.04, "error": 0.02, "type": "[3,3] sigmatropic shift"}, {"product": "C=CN.N=C1C=C1", "barrier": 2.19, "reaction_energy": 0.9, "error": 0.02}, {"product": "CC=N.NC1=C=C1", "barrier": 2.3, "reaction_energy": 1.29, "error": 0.02}]}

{"reactant": "O=C(Cl)CC1NC1=O", "reactions_ev": [{"product": "N=CCC(=O)Cl.[C-]#[O+]", "barrier": 1.57, "reaction_energy": -0.64, "error": 0.02, "type": "retro-[2+1] cycloaddition"}, {"product": "N=C1OC1CC(=O)Cl", "barrier": 1.67, "reaction_energy": 0.21, "error": 0.03, "type": "[1,3] shift of a group"}, {"product": "Cl.O=C=CC1NC1=O", "barrier": 1.91, "reaction_energy": 1.23, "error": 0.03, "type": "loss of hydrogen chloride"}, {"product": "O=C=NCCC(=O)Cl", "barrier": 2.07, "reaction_energy": -1.5, "error": 0.02}, {"product": "N=C(O)/C=C/C(=O)Cl", "barrier": 2.1, "reaction_energy": -1.01, "error": 0.02}, {"product": "O[C@@]1(Cl)C[C@H]2N=C2O1", "barrier": 2.54, "reaction_energy": 2.06, "error": 0.02}, {"product": "O=C1[C@@H]2C[C@](O)(Cl)N12", "barrier": 2.71, "reaction_energy": 1.07, "error": 0.02}, {"product": "O=C/N=C\\CC(=O)Cl", "barrier": 3.02, "reaction_energy": -0.66, "error": 0.09}, {"product": "O=C(Cl)CC1N=C1O", "barrier": 3.12, "reaction_energy": 0.38, "error": 0.02, "type": "[1,3] hydrogen shift"}]}